Isomers, calculated energies in kcal/mol (electronic energies, gas phase; best shapes found; machine-learned potential)

isomer,energy
O=C(Br)CS,0.0
O=CC(S)Br,11.6 ± 0.4
O/C=C(\S)Br,16.0 ± 0.4
O[C@@H]1S[C@H]1Br,18.0 ± 0.4
S[C@@H]1O[C@H]1Br,32.3 ± 0.4

isomer,energy
C[C@@H]1N[C@@H](F)C(=O)C1(C)C,0.0
C=CC(C)(C)C(=O)C(N)F,15.3 ± 0.7
CC1NC(F)=C(O)C1(C)C,17.7 ± 0.7
C/C=N/C(F)C(O)=C(C)C,22.5 ± 0.7
C=C(C)[C@H](C)N[C@@H](F)C=O,26.6 ± 0.7
C=CNC(F)C(O)=C(C)C,27.9 ± 0.7